CSCCl with 5 partners: lowest computed barriers found (gas phase, electronic energies; relative to the pair in contact; products in contact; ±0.5 kcal/mol)

| partner | products | barrier (kcal/mol) | reaction energy (kcal/mol) |
|---|---|---|---|
| bromide | CSCBr.[Cl-] | 20.0 | 5.5 |
| hydroxide | CS[CH-]Cl.O | 2.4 | -1.8 |
| methoxymethyl cation | C=[S+]C.COCCl | 0.7 | -3.0 |
| methoxide | CO.CS[CH-]Cl | 3.3 | 1.7 |
| cyanomethanide | CSCCC#N.[Cl-] | 9.5 | -56.6 |